Easiest reactions found, calculated (gas phase, electronic energies; reactants and products apart; closed-shell steps only; machine-learned potential)

reaction, barrier, reaction energy (eV)
FN1SN=N/C1=C/Br>>F[S+]1N=N/C(=C/Br)[N-]1  0.62 ± 0.09  -1.55 ± 0.03
FN1SN=N/C1=C/Br>>FC(Br)c1nnsn1  0.67 ± 0.09  -3.10 ± 0.03
FN1SN=N/C1=C/Br>>F[C@@]12N=NSN1[C@H]2Br  0.68 ± 0.09  -1.31 ± 0.03
C=C(O)Br.COCC(C)=S>>COCC(C)SCC(=O)Br  0.69 ± 0.03  -1.66 ± 0.03
C=C(O)Br.COCC(C)=S>>Br.C=C=O.COCC(C)=S  0.97 ± 0.03  0.36 ± 0.03
C=C(O)Br.COCC(C)=S>>CO/C=C(\C)SCC(O)Br  1.17 ± 0.03  -1.08 ± 0.03
C=C(O)Br.COCC(C)=S>>CO/C=C(\C)SC(C)(O)Br  1.17 ± 0.03  -1.23 ± 0.03
C=C(O)Br.COCC(C)=S>>C=C(COC)SCC(O)Br  1.33 ± 0.03  -0.85 ± 0.03
C=CCCC(=N)[O-]>>[CH2-]C1CCC(=O)N1  1.03 ± 0.02  0.94 ± 0.02
C=CCCC(=N)[O-]>>[CH2-]/C=C\CC(N)=O  1.07 ± 0.02  0.61 ± 0.02
C=CCCC(=N)[O-]>>C=[C-]CCC(N)=O  1.21 ± 0.02  1.19 ± 0.02
C=CCCC(=N)[O-]>>O=C1CC[CH-]CN1  1.27 ± 0.02  1.13 ± 0.02
C=CCCC(=N)[O-]>>C=CC/C=C(/N)[O-]  2.45 ± 0.02  0.59 ± 0.02
C=CCCC(=N)[O-]>>C=CC/C=C(\N)[O-]  2.54 ± 0.02  0.67 ± 0.02
O=C(Cl)C1=CNC1>>C=C(C=N)C(=O)Cl  1.19 ± 0.02  -0.63 ± 0.02
O=C(Cl)C1=CNC1>>N=CC(=C=O)CCl  1.53 ± 0.02  -0.29 ± 0.02
O=C(Cl)C1=CNC1>>O/C(Cl)=C1/C=[NH+][CH-]1  2.96 ± 0.02  2.37 ± 0.03
O=C(Cl)C1=CNC1>>O/C(Cl)=C1/C=NC1  3.61 ± 0.02  0.68 ± 0.02
N[C@@H]1CNOC[C@@H]1CBr>>C[C@]1(Br)CONC[C@H]1N  2.92 ± 0.03  -0.13 ± 0.03
N[C@@H]1CNOC[C@@H]1CBr>>BrCC1C=CNOC1.N  3.21 ± 0.03  0.66 ± 0.03
N[C@@H]1CNOC[C@@H]1CBr>>N[C@H]1[C@@H](CBr)CO[C@H]1N  3.75 ± 0.03  -1.42 ± 0.03
N[C@@H]1CNOC[C@@H]1CBr>>N=CCNOCCCBr  4.45 ± 0.03  0.80 ± 0.03
CNC(/N=C/N=S)C(=O)Cl>>CNC(=C=O)/N=C/N=S.Cl  2.10 ± 0.09  1.05 ± 0.09
CNC(/N=C/N=S)C(=O)Cl>>CNC(N=C=NS)C(=O)Cl  2.16 ± 0.09  -0.79 ± 0.09
CNC(/N=C/N=S)C(=O)Cl>>CN/C=C(\O)Cl.N#CN=S  2.29 ± 0.09  1.23 ± 0.09
CNC(/N=C/N=S)C(=O)Cl>>CNC(Cl)C=O.N#CN=S  2.90 ± 0.09  0.81 ± 0.09